Easiest reactions found, calculated (gas phase, electronic energies; reactants and products apart; closed-shell steps only)

CCC1=CC(=O)C1(C)Cl

| product | barrier (kcal/mol) | reaction energy (kcal/mol) | kind |
|---|---|---|---|
| CC/C(C=C=O)=C(/C)Cl | 28.7 ± 0.6 | 1.0 ± 0.7 | ring opening |
| C#CCC.CC(Cl)=C=O | 68.8 ± 0.6 | 50.0 ± 0.7 | retro-[2+2] cycloaddition |
| C=C(Cl)C(C=C=O)CC | 83.5 ± 2.1 | 6.7 ± 0.7 |  |
| C/C=C(\C=C=O)C(C)Cl | 102.2 ± 2.1 | 1.2 ± 0.7 |  |
| C/C=C(/C=C=O)C(C)Cl | 102.7 ± 2.1 | 2.7 ± 0.7 |  |
| CC1(Cl)C(O)=CC12CC2 | 105.2 ± 0.7 | 23.6 ± 0.6 |  |

---

C#CNOCO.CC(F)CC=O

| product | barrier (kcal/mol) | reaction energy (kcal/mol) | kind |
|---|---|---|---|
| C[C@H](F)C[C@H](O)C=C=NOCO | 16.5 ± 0.8 | -33.1 ± 0.8 | addition |
| CC(F)CCOC=C=NOCO | 38.8 ± 0.8 | -19.7 ± 0.8 | addition |
| C#CNOCOC=O.CC(C)F | 69.9 ± 0.8 | -7.5 ± 0.8 |  |

---

C[C@H]1CO[C@@H]1P.O=CBr

| product | barrier (kcal/mol) | reaction energy (kcal/mol) | kind |
|---|---|---|---|
| C[C@@H](COC=O)[C@@H](P)Br | 19.8 ± 0.7 | -42.0 ± 0.6 |  |
| C=O.C[C@H]1CO[C@@H]1PBr | 44.0 ± 0.6 | -8.5 ± 0.6 |  |
| Br.C[C@H]1CO[C@@H]1PC=O | 44.1 ± 0.6 | 0.6 ± 0.7 |  |

---

C[C@H](Br)[C@@H](Br)[SiH2]O

| product | barrier (kcal/mol) | reaction energy (kcal/mol) | kind |
|---|---|---|---|
| C/C=C\Br.O[SiH2]Br | 38.2 ± 0.5 | -2.1 ± 0.5 |  |
| C[C@H](Br)C[Si@H](O)Br | 51.2 ± 0.5 | -38.8 ± 0.5 |  |
| C[C@H](Br)[C@H](O)[SiH2]Br | 52.9 ± 0.5 | 8.5 ± 0.5 |  |
| Br.C=CC(Br)[SiH2]O | 52.9 ± 0.5 | 22.1 ± 0.5 | loss of hydrogen bromide |
| Br.C/C=C(/Br)[SiH2]O | 52.9 ± 0.5 | 21.4 ± 0.5 | loss of hydrogen bromide |
| CC([SiH2]O)C(Br)Br | 60.0 ± 0.5 | 4.7 ± 0.5 |  |
| CC(Br)C[Br+][SiH2][O-] | 75.5 ± 0.5 | 33.7 ± 0.5 |  |
| CC(CBr)[Br+][SiH2][O-] | 77.4 ± 0.5 | 31.7 ± 0.5 |  |

---

CO[C@]1(C)O[C@@](C)(N)S1

| product | barrier (kcal/mol) | reaction energy (kcal/mol) | kind |
|---|---|---|---|
| CC(N)=S.COC(C)=O | 19.6 ± 0.6 | -18.2 ± 0.7 | retro-[2+2] cycloaddition |
| CC(N)=O.COC(C)=S | 19.8 ± 0.6 | -13.9 ± 0.7 | retro-[2+2] cycloaddition |

---

CC(=O)OS.CN(C)SCO

| product | barrier (kcal/mol) | reaction energy (kcal/mol) | kind |
|---|---|---|---|
| CN(C)S[C@H](O)[C@@](C)(O)OS | 79.3 ± 0.8 | -3.8 ± 0.8 | addition |
| C.CN(C)SCOC(=O)OS | 87.3 ± 0.8 | -1.6 ± 0.8 |  |

---

C=C[C@H]1C=CC2=CC=C[C@H]21

| product | barrier (kcal/mol) | reaction energy (kcal/mol) | kind |
|---|---|---|---|
| C=C[C@H]1C=C[C@H]2C=CC=C21 | 29.5 ± 0.4 | 3.5 ± 0.4 | [1,5] hydrogen shift |
| C1=C[C@@]23C=C[C@H]4C[C@@H]2[C@@H]1[C@H]43 | 37.8 ± 0.4 | 15.0 ± 0.4 |  |
| C1=CC2C=C1/C=C\C=C\C2 | 41.8 ± 0.5 | 30.7 ± 0.4 | [3,3] sigmatropic shift |
| C1=C[C@@]23C=C[C@@H](C=C2)[C@@H]3C1 | 56.7 ± 0.5 | 11.3 ± 0.4 |  |
| C1=C[C@@H]2C3=C[C@@H]4C[C@@H]([C@@H]42)[C@@H]13 | 81.4 ± 2.1 | 54.4 ± 0.5 |  |

---

C/C(F)=C(C)/C(Cl)=C(/C)F

| product | barrier (kcal/mol) | reaction energy (kcal/mol) | kind |
|---|---|---|---|
| CC1=C(Cl)[C@](C)(F)[C@@]1(C)F | 48.2 ± 0.7 | -3.9 ± 0.7 | ring closure (ring of 4) |
| CC(F)=C=C(C)C(C)(F)Cl | 61.2 ± 0.7 | 11.4 ± 0.7 | [1,3] shift of a group |
| C=C=C(C)/C(Cl)=C(/C)F.F | 74.6 ± 0.7 | 27.5 ± 0.7 | loss of hydrogen fluoride |
| C=C(F)/C(Cl)=C(\C)C(C)F | 92.0 ± 0.7 | 2.9 ± 0.7 | [1,5] hydrogen shift |
| C=C(F)/C(C)=C(\Cl)C(C)F | 93.0 ± 0.7 | 5.9 ± 0.7 | [1,5] hydrogen shift |

---

C=C1CCC1(C)S

| product | barrier (kcal/mol) | reaction energy (kcal/mol) | kind |
|---|---|---|---|
| C[C@]12CC[C@@]1(C)S2 | 53.3 ± 0.5 | -5.6 ± 0.5 |  |
| C=C(CC)C(C)=S | 66.3 ± 0.5 | -10.7 ± 0.5 |  |
| C=CCCC(C)=S | 67.1 ± 0.5 | -5.6 ± 0.5 |  |
| C[C@]1(S)[C@@H]2C[C@@]21C | 88.3 ± 0.5 | 19.2 ± 0.5 |  |

---

CC(C)C(=O)C(=O)C1CC1

| product | barrier (kcal/mol) | reaction energy (kcal/mol) | kind |
|---|---|---|---|
| C=CCC(=O)C(=O)C(C)C | 61.3 ± 2.0 | -1.9 ± 0.4 |  |
| C=C/C=C(\O)C(=O)C(C)C | 62.9 ± 2.0 | 0.8 ± 0.4 |  |
| C[C@H]1C[C@@](O)(C2CC2)C1=O | 69.8 ± 2.0 | 16.2 ± 0.4 |  |
| C=CC.O=CC(=O)C1CC1 | 77.7 ± 0.5 | 31.9 ± 0.4 | loss of propene |

---

CC(=O)OC(Br)CO

| product | barrier (kcal/mol) | reaction energy (kcal/mol) | kind |
|---|---|---|---|
| C[C@]1(O)OC[C@H](Br)O1 | 47.0 ± 0.6 | 5.0 ± 0.6 |  |
| C[C@]1(O)OC[C@@H](Br)O1 | 47.9 ± 0.6 | 3.3 ± 0.6 |  |
| Br.CC(=O)OCC=O | 55.2 ± 0.6 | 11.7 ± 0.6 | loss of hydrogen bromide |
| CC(=O)O.O/C=C/Br | 59.3 ± 0.6 | 15.7 ± 0.6 | loss of acetic acid |
| CC(=O)O.O/C=C\Br | 60.4 ± 0.6 | 11.2 ± 0.6 | loss of acetic acid |
| C=C(O)OC(Br)CO | 76.0 ± 0.6 | 26.2 ± 0.6 | [1,3] hydrogen shift |
| C=C(Br)OC(C)=O.O | 78.2 ± 0.6 | 17.8 ± 0.6 | loss of water |
| C[C]O.O=C(Br)CO | 99.3 ± 0.6 | 72.6 ± 0.6 |  |
| C=O.CC(=O)OCBr | 100.4 ± 0.6 | 22.5 ± 0.6 | loss of formaldehyde |

---

CNC#N

| product | barrier (kcal/mol) | reaction energy (kcal/mol) | kind |
|---|---|---|---|
| CN=C=N | 82.8 ± 0.3 | 3.6 ± 0.3 |  |
| CC1=NN1 | 84.9 ± 2.0 | 46.7 ± 0.3 |  |
| C=NC#N.[H][H] | 101.0 ± 0.3 | 35.8 ± 0.3 | loss of hydrogen |
| N=C1CN1 | 108.5 ± 0.3 | 29.2 ± 0.3 |  |